Calculated reactions, lowest barriers found (gas phase, no zero-point energy; reactants and products apart; ±0.7 kcal/mol)

Reactant: CCC(C=O)(CCF)SC
Product: C=S.CC/C(=C\O)CCF
Barrier: 46.1 kcal/mol
Reaction energy: 35.6 kcal/mol

Reactant: CCC(C=O)(CCF)SC
Product: C=C.CS/C(=C/O)CCF
Barrier: 61.6 kcal/mol
Reaction energy: 34.4 kcal/mol

Reactant: CCC(C=O)(CCF)SC
Product: C=CC(C=O)(CC)SC.F
Barrier: 63.4 kcal/mol
Reaction energy: 12.8 kcal/mol

Reactant: CCC(C=O)(CCF)SC
Product: C=CF.CC/C(=C/O)SC
Barrier: 66.6 kcal/mol
Reaction energy: 28.4 kcal/mol

Reactant: CCC(C=O)(CCF)SC
Product: C=CF.CC/C(=C\O)SC
Barrier: 68.0 kcal/mol
Reaction energy: 32.4 kcal/mol

* * *

Reactant: C=C=NC(=O)Cl.CC1(Br)N=C1N
Product: CC1(Br)C(=N)N1C/C=N/C(=O)Cl
Barrier: 43.5 kcal/mol
Reaction energy: -19.0 kcal/mol

Reactant: C=C=NC(=O)Cl.CC1(Br)N=C1N
Product: C=C(CC1(Br)N=C1N)N=C=O.Cl
Barrier: 49.3 kcal/mol
Reaction energy: -26.7 kcal/mol

* * *

Reactant: C1NN2CC2O1.[C-]#[N+]NC=O
Product: O=CN/N=[C-]\[NH+]1COC2CN21
Barrier: 7.4 kcal/mol
Reaction energy: 7.0 kcal/mol